Calculated reaction energies (gas phase, electronic energies; relative to the pair in contact; products in contact; ±3 kJ/mol)

From CC(=O)NC1CO1.O=[N+]=O
  CC(=O)NC1CO[N+](=O)O1   ΔE -68 kJ/mol
  CC1=[NH+]C(O[N+](=O)[O-])CO1   ΔE -153 kJ/mol

---

From N#CC1CO1.O=[N+]=O
  N#[O+].[O-][N+]#CC1CO1   ΔE 47 kJ/mol  (substitution at oxygen)
  N#CC1CO[N+](=O)O1   ΔE -5 kJ/mol
  C1=[O+]C1.N#C[N+](=O)[O-]   ΔE 116 kJ/mol  (substitution at carbon)